Computed reactions, easiest found (gas phase, electronic energies; relative to separate molecules; machine-learned potential)

reaction, reaction energy, barrier (kcal/mol)
C=P.C[Si](C)(C)C#N >> C=PC(=N)[Si](C)(C)C  4 ± 1  44 ± 1
C=P.C[Si](C)(C)C#N >> C=P/N=C/[Si](C)(C)C  0 ± 1  51 ± 1
C=P.C[Si](C)(C)C#N >> C[Si](C)(C)C(=N)C=P  2 ± 1  62 ± 2
C=P.C[Si](C)(C)C#N >> CPC[Si](C)(C)C#N  -29 ± 1  68 ± 1